Isomers by computed energy, kJ/mol (gas phase, electronic energies; best shapes found; machine-learned potential)

C=C1CC(COC(F)(F)F)CN1  0
C#CCC(CN)COC(F)(F)F  123 ± 4
C=C1CC1(CN)COC(F)(F)F  141 ± 4

---

C/C=C(/C)BN  0
C=C(BN)CC  7 ± 2
C=CC(C)BN  21 ± 2
CC1(BN)CC1  29 ± 2
CC12CC1[BH-]2[NH3+]  212 ± 2

---

C=CS(C)(=O)=O  0
CCC=S(=O)=O  53 ± 2
CC1CS1(=O)=O  62 ± 2
C=CS(=C)(=O)O  194 ± 2
C=C=S(C)(=O)O  233 ± 2

---

C=CC(N)=O  0
C=CC(=N)O  44 ± 1
NCC=C=O  98 ± 2
CC1NC1=O  136 ± 2
NC1=CCO1  163 ± 1
C=C=C(N)O  170 ± 1

---

ClC1=C2CC2=NOC1  0
C=C(Cl)C1=C(N=O)C1  21 ± 9
ClC1=CONC2=C1C2  29 ± 2

---

C=C(C)C(O)NC(=N)OC  0
C=C(C)C(O)/N=C(/N)OC  33 ± 3
CO/C(N)=N\[C@@]1(O)C[C@@H]1C  74 ± 3

---

COP1(=O)CC(O)CO1  0
COP(=O)(CC=O)OC  32 ± 3
COP(=O)(/C=C/O)OC  52 ± 3
COP(O)(=C=CO)OC  244 ± 3

---

O=C=NCCSCC=O  0
O=CCSC1CNC1=O  39 ± 3
NCC(=C=O)SCC=O  98 ± 3
O=CCSC1CN=C1O  108 ± 3
OC1CSC2=C(NC2)O1  136 ± 3
O=CCSC1=C(O)NC1  154 ± 3
O=CC[SH+]C1CN=C1[O-]  284 ± 3

---

N/C=C/CF  0
NC/C=C/F  25 ± 1
N[C@@H]1C[C@H]1F  53 ± 1
FCC1CN1  66 ± 2
[NH3+]C/[C-]=C/F  300 ± 2

---

CC(C)(Br)/C=N/CF  0
C=NC(F)C(C)(C)Br  8 ± 2
C=N[C@@H](F)[C@@H](C)CBr  14 ± 2
C=NC(C)(C)C(F)Br  35 ± 2